Calculated reactions, lowest barriers found (electronic energies, gas phase; products apart; closed-shell steps only)

Start: O/C=N\C1=CCCC(Cl)C1

| product | barrier (kcal/mol) | reaction energy (kcal/mol) | kind |
|---|---|---|---|
| O=C/N=C1\CCCC(Cl)C1 | 26.7 ± 0.7 | -4.8 ± 0.7 | [1,5] hydrogen shift |
| Cl.O/C=N\C1=CCCC=C1 | 56.1 ± 0.7 | +19.1 ± 0.7 | loss of hydrogen chloride |
| CC(Cl)CCC=C=NC=O | 74.7 ± 0.7 | +25.8 ± 0.7 |  |

Start: CO[C@@H]1O[C@@H](N)O[C@H]1C=O

| product | barrier (kcal/mol) | reaction energy (kcal/mol) | kind |
|---|---|---|---|
| CO[C@@H]1O[C@H]2N[C@@H](O)[C@@H]1O2 | 41.1 ± 0.7 | +1.1 ± 0.7 |  |
| CO[C@H](OC=N)[C@@H](O)C=O | 59.1 ± 0.7 | +8.1 ± 0.7 |  |
| CO[C@H](O)[C@H](C=O)OC=N | 61.7 ± 0.7 | +2.9 ± 0.7 |  |
| CO.NC1OC=C(C=O)O1 | 63.1 ± 0.7 | +19.9 ± 0.7 | loss of methanol |

Start: N#CC1(N)CCCO1

| product | barrier (kcal/mol) | reaction energy (kcal/mol) | kind |
|---|---|---|---|
| N#CC(=N)CCCO | 55.2 ± 0.6 | +8.8 ± 0.6 |  |
| N.N#CC1=CCCO1 | 72.3 ± 0.6 | +18.2 ± 0.6 | loss of ammonia |
| C=CCC(N)(O)C#N | 83.5 ± 0.6 | +8.9 ± 0.6 |  |
| CCCOC(=N)C#N | 84.7 ± 0.6 | +6.9 ± 0.6 |  |

Start: C#C[C@@H]1C[C@@]1(C)N

| product | barrier (kcal/mol) | reaction energy (kcal/mol) | kind |
|---|---|---|---|
| C=C=CCC(=C)N | 39.1 ± 0.5 | -8.5 ± 0.5 |  |
| C#CC(C)C(C)=N | 66.5 ± 2.1 | -11.9 ± 0.5 |  |

Start: CC/C(ON)=C(/F)C(C)S

| product | barrier (kcal/mol) | reaction energy (kcal/mol) | kind |
|---|---|---|---|
| C/C=C(/ON)[C@@H](F)[C@H](C)S | 52.4 ± 0.7 | -3.6 ± 0.7 |  |
| CC[C@@H](ON)[C@]1(F)S[C@@H]1C | 58.9 ± 0.7 | -4.6 ± 0.7 |  |

Start: C=CC(=S)CS/N=C(\C)N

| product | barrier (kcal/mol) | reaction energy (kcal/mol) | kind |
|---|---|---|---|
| CC(=[NH2+])N1CC=C([S-])CS1 | 24.7 ± 0.7 | +17.2 ± 0.7 | ring closure (ring of 6) |
| C=CC(=S)CSNC(C)=N | 43.9 ± 0.7 | +0.7 ± 0.7 | [1,3] hydrogen shift |
| C=C/C(S)=C\S/N=C(\C)N | 53.8 ± 0.7 | +0.8 ± 0.7 | [1,3] hydrogen shift |